Computed reactions and their energies (gas phase, electronic energies; products apart; ±3 kJ/mol)

Reactant: COC(C)S/C=C\C=O
Product: C=COC.O=CCC=S
Reaction energy: 117 kJ/mol

Reactant: COC(C)S/C=C\C=O
Product: CCOC.O=C=CC=S
Reaction energy: 86 kJ/mol

Reactant: COC(C)S/C=C\C=O
Product: COC(C)SC=C=CO
Reaction energy: 117 kJ/mol

Reactant: COC(C)S/C=C\C=O
Product: C=CS/C=C\C=O.CO
Reaction energy: 87 kJ/mol

Reactant: COC(C)S/C=C\C=O
Product: C[C@@H]1OC[C@@H](CC=O)S1
Reaction energy: -71 kJ/mol